Easiest reactions found, calculated (electronic energies, gas phase; relative to separate molecules; ±4 kJ/mol)

C/N=N/C(O)Br.CC1C=C(N)S1
→ CNN([C@@H](O)Br)[C@H]1C(=N)S[C@@H]1C: Ea = 149 kJ/mol; energy change -103 kJ/mol  (addition)